Calculated relative energies of isomers, eV (electronic energies, gas phase; best shapes found)

OCCC(O)C1=CNCC1  0.00
OCC(CO)C1=CNCC1  0.12 ± 0.03
OC[C@@H]1CO[C@H]2NCC[C@H]12  0.43 ± 0.03
OC[C@@H]1CO[C@@]12CCNC2  0.70 ± 0.03
OCC(CO)C1C=[NH+][CH-]C1  1.61 ± 0.03
OCC(CO)[C@@H]1[C@@H]2CN[C@@H]21  1.87 ± 0.03

C=C(/C=N/CO)SC=O  0.00
O=CSC1=CN(CO)C1  0.69 ± 0.03
O=CCN(C=C=S)CO  0.86 ± 0.03

[NH3+]CON=O  0.00
[NH3+]C[N+](=O)[O-]  0.52 ± 0.02
NC[N+](=O)O  0.79 ± 0.02
[NH3+]/C=[N+](\[O-])O  0.91 ± 0.02

N=C(CCl)CCO  0.00
N/C(=C\CO)CCl  0.14 ± 0.02
N/C(=C/Cl)CCO  0.24 ± 0.02
NC1(CCl)CCO1  0.41 ± 0.02

C1CC[NH2+]C1  0.00
C=CCC[NH3+]  0.67 ± 0.02
CC1CC[NH2+]1  0.69 ± 0.02

C=C1SCC(Cl)N1C  0.00
CN1C=CSC1(C)Cl  0.05 ± 0.02
C=C(Cl)S/C=C\NC  0.94 ± 0.03
CN1[C]CSC1(C)Cl  1.34 ± 0.02

CC(C)/C(O)=C/C(=O)O  0.00
CC(C)C(=O)CC(=O)O  0.15 ± 0.02
CC(C)C(=O)C=C(O)O  0.40 ± 0.02
CC(C)/C(O)=C\C(=O)O  0.40 ± 0.02
CC1CC(O)(O)CC1=O  0.42 ± 0.02
CC(C)=C(O)CC(=O)O  0.51 ± 0.02

N=C(O)C=O  0.00
OC1=CON1  3.29 ± 0.02
OC1[C]ON1  4.78 ± 0.02

CC1C=CC(=O)C(=O)C1  0.00
CC1=CCC(=O)C(=O)C1  0.09 ± 0.02
C=C1CCC(=O)C(=O)C1  0.17 ± 0.02
O=C1C[C@@H]2C[C@@H]2C=C1O  0.27 ± 0.02
O=C1C[C@@H]2C[C@@H]2CC1=O  0.51 ± 0.02
O=C1C[C@@H]2[C@@H]3C[C@@]1(O)[C@H]23  0.98 ± 0.02

CN/C=C1/S/C(=C\N)C1=O  0.00
C/N=C/C1=C(O)C(=C/N)/S1  0.50 ± 0.03
CN/C=C1/SC([C]N)C1=O  1.45 ± 0.03